[1,5] hydrogen shift: 22 computed examples (gas phase, no zero-point energy; closed-shell steps only)

(reaction energy; kJ/mol)
- CBC1=CC=C(Cl)C1 → CBC1C=CC(Cl)=C1: 16 ± 2
- C=C(Br)C1=C(Cl)CCO1 → C/C(Br)=C1\OCC=C1Cl: -14 ± 3
- CC1=C=CN=C1C → Cc1c#c[nH]c1C: 77 ± 9
- CC1=CC(O)=CCO1 → C=C1C=C(O)CCO1: -4 ± 1
- C=C(N)C1=C(C)B1 → C=C1B/C1=C(/C)N: 78 ± 2
- C=C(/C=C(\N)O[SiH2]C)CC → CC/C(C)=C\C(=N)O[SiH2]C: -29 ± 3
- Cc1cn(C)c(F)nc1=O → C=C1C=[N+](C)C(F)N=C1[O-]: 188 ± 3
- CCC(C)C=C=C=S → CC/C(C)=C/C#CS: -3 ± 2
- CC1CC=C(O)C1=O → CC1C=CC(O)=C1O: 85 ± 1
- C/C(C=S)=C\CO → CC(=C/S)/C=C/O: -12 ± 2
- [BH3-]O[N+](=O)/C=C/S(C)=O → BO/[N+]([O-])=C\CS(C)=O: -173 ± 3
- CC=C=C(Br)/N=C/C → CC#C/C(Br)=N\CC: 1 ± 2
- CC=C=C(Br)/N=C/C → C=C/N=C(Br)\C=C/C: -48 ± 2
- CBC1=CC=C(Cl)C1 → CBC1=CC(Cl)C=C1: 25 ± 2
- C=[N+](CSC)C(C)=O → C=[S+]CN(C)C(C)=O: 27 ± 2
- C=C(C)C(=O)NCC → C/C=[NH+]/C([O-])=C(C)C: 147 ± 2
- CCC=C=C(N)C(C)=C(O)O → CC/C=C\C(N)=C(\C)C(=O)O: -146 ± 3
- NC/C=C(\C#CO)CCS → N/C=C\C(=C=CO)CCS: -59 ± 3
- O=C/C(=C\CO)CS → O/C=C/C(=C\O)CS: 14 ± 2
- CNC(=O)/C(C#N)=N/CN → CN/C(O)=C(C#N)/N=C/N: -10 ± 3
- CC(Cl)C#CC1=C(O)C1 → CC(Cl)=C=C=C1CC1O: -14 ± 3
- CCC(C)C=C=C=S → CC/C(C)=C\C#CS: -3 ± 2